Computed reactions, easiest found (gas phase, electronic energies; relative to separate molecules; closed-shell steps only; from a machine-learned potential)

Reactant: O=CC12CN1N2.OC1=C(F)CN1
Product: OC1=NC[C@]1(F)[C@H](O)[C@]12CN1N2
Barrier: 2.3 ± 0.9 kcal/mol
Reaction energy: -38.4 ± 0.8 kcal/mol

Reactant: O=CC12CN1N2.OC1=C(F)CN1
Product: O=C1NC[C@]1(F)[C@H](O)[C@]12CN1N2
Barrier: 4.8 ± 0.9 kcal/mol
Reaction energy: -53.9 ± 0.8 kcal/mol

Reactant: O=CC12CN1N2.OC1=C(F)CN1
Product: O=C1NC[C@]1(F)[C@@H]1O[C@@]12CNN2
Barrier: 18.1 ± 0.8 kcal/mol
Reaction energy: -57.7 ± 0.8 kcal/mol

Reactant: O=CC12CN1N2.OC1=C(F)CN1
Product: OC1=C(F)CN1[C@H](O)[C@]12CN1N2
Barrier: 20.4 ± 0.8 kcal/mol
Reaction energy: -15.6 ± 0.8 kcal/mol

Reactant: O=CC12CN1N2.OC1=C(F)CN1
Product: O[C@@H]([C@]1(O)NC=C1F)[C@@]12CN1N2
Barrier: 28.9 ± 0.8 kcal/mol
Reaction energy: -21.4 ± 0.8 kcal/mol

Reactant: CC1OCNN(C)C1=S
Product: C=NN(C)C(=S)C(C)O
Barrier: 59.2 ± 0.6 kcal/mol
Reaction energy: 5.2 ± 0.6 kcal/mol

Reactant: CC1OCNN(C)C1=S
Product: C/N=C(\S)C(C)OC=N
Barrier: 61.7 ± 0.7 kcal/mol
Reaction energy: -9.7 ± 0.6 kcal/mol

Reactant: CC1OCNN(C)C1=S
Product: C[C@H]1OCN=[N+](C)[C@@H]1[S-]
Barrier: 80.8 ± 2.1 kcal/mol
Reaction energy: 32.9 ± 0.6 kcal/mol

Reactant: CC1OCNN(C)C1=S
Product: CC1=C([S-])[NH+](C)NCO1
Barrier: 86.3 ± 0.6 kcal/mol
Reaction energy: 31.2 ± 0.6 kcal/mol

Reactant: CC1OCNN(C)C1=S
Product: C[C@H]1O[C@@H](N)N(C)C1=S
Barrier: 86.9 ± 0.6 kcal/mol
Reaction energy: -32.5 ± 0.6 kcal/mol